Computed reactions, easiest found (gas phase, electronic energies; products apart; closed-shell steps only; from a machine-learned potential)

C=C1C=CCC(Cl)O1

| product | reaction energy (kcal/mol) | barrier (kcal/mol) |
|---|---|---|
| C=C1C=CC=CO1.Cl | 13 ± 1 | 43 ± 1 |
| CC1=CC=CC(Cl)O1 | -5 ± 1 | 71 ± 1 |
| CC(=O)/C=C\C=C\Cl | 2 ± 1 | 71 ± 1 |
| C=C(O)/C=C\C=C\Cl | 12 ± 1 | 76 ± 1 |
| C#C/C=C\CC(O)Cl | 28 ± 1 | 84 ± 1 |
| Cl[C@@H]1C[C@@H]2C=C(C2)O1 | 70 ± 1 | 88 ± 1 |
| C=C=CCCC(=O)Cl | 11 ± 1 | 92 ± 1 |

CCN/C(=N/S)C(C)(C)F

| product | reaction energy (kcal/mol) | barrier (kcal/mol) |
|---|---|---|
| CCN/C(=[NH+]/[S-])C(C)(C)F | 4 ± 1 | 44 ± 1 |
| CC/N=C(/NS)C(C)(C)F | 7 ± 1 | 48 ± 1 |
| CCNC(N=S)=C(C)C.F | 30 ± 2 | 50 ± 1 |
| C=C(C)/C(=N\S)NCC.F | 16 ± 1 | 55 ± 1 |
| C=C.CC(C)(F)C(=N)NS | 20 ± 1 | 58 ± 1 |
| C=C.CC(C)(F)/C(N)=N\S | 22 ± 1 | 86 ± 1 |
| C.C=N/C(=N/S)C(C)(C)F | 25 ± 1 | 91 ± 2 |

CC(F)C1CC1

| product | reaction energy (kcal/mol) | barrier (kcal/mol) |
|---|---|---|
| C=CC1CC1.F | 16 ± 1 | 59 ± 1 |
| C=CCC(C)F | -5 ± 1 | 69 ± 1 |
| CC=C1CC1.F | 26 ± 1 | 70 ± 1 |
| C=C(C)C(C)F | -7 ± 1 | 74 ± 2 |
| C/C=C/CCF | -3 ± 1 | 75 ± 1 |
| C/C=C\CCF | -2 ± 1 | 76 ± 1 |
| CC/C=C(\C)F | -7 ± 1 | 80 ± 2 |
| FCCC1CC1 | 4 ± 1 | 85 ± 1 |

OC(F)(F)C1CN1

| product | reaction energy (kcal/mol) | barrier (kcal/mol) |
|---|---|---|
| F.O=C(F)C1CN1 | 3 ± 1 | 42 ± 1 |
| NC(CF)C(=O)F | -17 ± 1 | 49 ± 1 |
| C1CN1.O=C(F)F | 16 ± 1 | 76 ± 1 |
| O/C(F)=C\NCF | 2 ± 1 | 85 ± 1 |
| FC(F)=C1CN1.O | 47 ± 1 | 98 ± 1 |

C=C(CC)POC

| product | reaction energy (kcal/mol) | barrier (kcal/mol) |
|---|---|---|
| CC/C(C)=P\OC | -6 ± 1 | 50 ± 1 |
| CCC1CP1OC | -4 ± 1 | 50 ± 2 |
| C=O.CCC(C)=P | 25 ± 1 | 52 ± 1 |
| C=C(CC)[PH](C)=O | -28 ± 1 | 65 ± 2 |
| C=C=POC.CC | 27 ± 1 | 99 ± 2 |

CO/C=C/C(C)(F)Cl

| product | reaction energy (kcal/mol) | barrier (kcal/mol) |
|---|---|---|
| COC(Cl)/C=C(/C)F | 0 ± 1 | 36 ± 1 |
| C=C(Cl)/C=C/OC.F | 13 ± 1 | 60 ± 1 |
| COC=C=C(C)Cl.F | 29 ± 1 | 68 ± 1 |